Calculated reaction energies (electronic energies, gas phase; relative to separate molecules; closed-shell steps only; from a machine-learned potential, ±3 kJ/mol)

product, reaction energy (kJ/mol)

# C=CCCC#N.Cc1cn[nH]c1S
C=CCCC(=N)C1(C)C=NNC1=S	+8

# CC1[C-]2[S+]3OC23N1N.NCCOOBr
C[C@@H]1N(N)[C-]2OS[C@@]21[NH2+]CCOOBr	+54

# C=C1CC[C@@]12CSCC[C@@H]2C
C=CCCSCC1=C(C)CC1	+95
C=CCCC1=C(C)CCSC1	-7
C#CCC[C@@H]1CSCC[C@@H]1C	+49